Computed activation energies (gas phase, electronic energies; relative to separate molecules; from a machine-learned potential)

Reactant: O=C=C1OCNC1=S
Product: O=C=C1OCN=C1S
Barrier: 1.78 ± 0.02 eV

Reactant: O=C=C1OCNC1=S
Product: O=Cc1oc[nH+]c1[S-]
Barrier: 2.63 ± 0.03 eV

Reactant: O=C=C1OCNC1=S
Product: C=N.O=C=C([O-])C#[S+]
Barrier: 2.73 ± 0.02 eV

Reactant: O=C=C1OCNC1=S
Product: N=COC(=C=O)C=S
Barrier: 3.73 ± 0.02 eV

---

Reactant: C/N=C(/F)CCl.N/C(F)=C/F
Product: CN[C@](F)(CCl)[C@@H](F)C(=N)F
Barrier: 0.68 ± 0.03 eV

Reactant: C/N=C(/F)CCl.N/C(F)=C/F
Product: CN([C@@H](F)C(=N)F)[C@H](F)CCl
Barrier: 1.44 ± 0.03 eV

Reactant: C/N=C(/F)CCl.N/C(F)=C/F
Product: C=N[C@](F)(CCl)[C@](N)(F)CF
Barrier: 1.62 ± 0.03 eV

Reactant: C/N=C(/F)CCl.N/C(F)=C/F
Product: CN(/C(F)=C/Cl)C(N)(F)CF
Barrier: 1.83 ± 0.03 eV

Reactant: C/N=C(/F)CCl.N/C(F)=C/F
Product: CNC(F)(CCl)N/C(F)=C/F
Barrier: 1.95 ± 0.03 eV

---

Reactant: CC(C)=NO.P/C=C/CCS
Product: CC(C)(NO)SCC/C=C/P
Barrier: 1.71 ± 0.03 eV

Reactant: CC(C)=NO.P/C=C/CCS
Product: CC(C)(NO)C(P)/C=C/CS
Barrier: 1.84 ± 0.04 eV

---

Reactant: C[C@H](O)O[C@@](C)(N)S
Product: C[C@H](O)O[C@@](C)([NH3+])[S-]
Barrier: 1.27 ± 0.02 eV

Reactant: C[C@H](O)O[C@@](C)(N)S
Product: CC(N)(O)S.CC=O
Barrier: 2.07 ± 0.02 eV

Reactant: C[C@H](O)O[C@@](C)(N)S
Product: CC(=N)S.CC(O)O
Barrier: 2.14 ± 0.02 eV

---

Reactant: N#CC(CS)N=N
Product: N#N.N=C=CCS
Barrier: 0.71 ± 0.02 eV

Reactant: N#CC(CS)N=N
Product: N#CC(C[S-])[NH+]=N
Barrier: 1.51 ± 0.02 eV

Reactant: N#CC(CS)N=N
Product: N#CC(C[S-])N=[NH2+]
Barrier: 1.62 ± 0.02 eV

Reactant: N#CC(CS)N=N
Product: C=S.N=C=CN=N
Barrier: 2.60 ± 0.02 eV

---

Reactant: N#CC(=O)C1=C2SCC2O1
Product: N#CC(=O)C(=O)C1=CCS1
Barrier: 0.85 ± 0.03 eV

Reactant: N#CC(=O)C1=C2SCC2O1
Product: C=COC(=C=S)C(=O)C#N
Barrier: 1.15 ± 0.03 eV

---

Reactant: C#CO/C(=C/CC)NN
Product: C=C=O.CCC=C=NN
Barrier: 1.18 ± 0.03 eV

---

Reactant: CC1=C(F)N([O-])C(=O)[N+]1=O
Product: C/C(=C(\F)N=O)N1OC1=O
Barrier: 1.77 ± 0.09 eV

Reactant: CC1=C(F)N([O-])C(=O)[N+]1=O
Product: C/C(N=O)=C(\F)N1OC1=O
Barrier: 1.83 ± 0.10 eV

---

Reactant: CC[C@H]1OP2C[C@@H]2S1
Product: CCC1O[P-]CC=[S+]1
Barrier: 2.02 ± 0.09 eV

Reactant: CC[C@H]1OP2C[C@@H]2S1
Product: CCC1OP=CCS1
Barrier: 2.57 ± 0.02 eV

Reactant: CC[C@H]1OP2C[C@@H]2S1
Product: CCC1OP=C(C)S1
Barrier: 2.79 ± 0.03 eV

---

Reactant: O=N/C(C#CCl)=C/N(O)S
Product: [O-]/[N+](S)=C\c1cc(Cl)on1
Barrier: 0.34 ± 0.03 eV

Reactant: O=N/C(C#CCl)=C/N(O)S
Product: O=NC(=C=CCl)/C=[N+](\[O-])S
Barrier: 1.22 ± 0.03 eV

Reactant: O=N/C(C#CCl)=C/N(O)S
Product: O.O=N/C(C#CCl)=C/N=S
Barrier: 2.11 ± 0.03 eV

---

Reactant: C[C@H]1O[C@H](C)[C@@H](O)O1
Product: C[C@H](O)O[C@H](C)C=O
Barrier: 2.06 ± 0.01 eV

Reactant: C[C@H]1O[C@H](C)[C@@H](O)O1
Product: C=COC(C)C(O)O
Barrier: 2.84 ± 0.01 eV

Reactant: C[C@H]1O[C@H](C)[C@@H](O)O1
Product: C=C[C@@H](O)O[C@@H](C)O
Barrier: 3.00 ± 0.01 eV

Reactant: C[C@H]1O[C@H](C)[C@@H](O)O1
Product: C=CO[C@H](O)[C@@H](C)O
Barrier: 3.09 ± 0.01 eV

Reactant: C[C@H]1O[C@H](C)[C@@H](O)O1
Product: C/C(=C\O)OC(C)O
Barrier: 3.38 ± 0.01 eV

---

Reactant: C[C@](N)(CO)[C@H](N)O
Product: CC(N)(C=O)CO.N
Barrier: 1.74 ± 0.02 eV

Reactant: C[C@](N)(CO)[C@H](N)O
Product: CC(N)(C=N)CO.O
Barrier: 2.45 ± 0.02 eV

Reactant: C[C@](N)(CO)[C@H](N)O
Product: C=C(CO)C(N)O.N
Barrier: 3.16 ± 0.02 eV